Calculated reactions, lowest barriers found (gas phase, electronic energies; reactants and products apart; closed-shell steps only; machine-learned potential)

Reactant: C/N=C(\S)N=N.CC(F)N(N)O
Product: CN/C(S)=N\NC(C)(F)N(N)O
Barrier: 228 ± 4 kJ/mol
Reaction energy: -102 ± 4 kJ/mol


Reactant: COC(C)(CCCl)NCN
Product: C=NC(C)(CCCl)OC.N
Barrier: 228 ± 3 kJ/mol
Reaction energy: 50 ± 3 kJ/mol

Reactant: COC(C)(CCCl)NCN
Product: C=CC(C)(NCN)OC.Cl
Barrier: 252 ± 3 kJ/mol
Reaction energy: 81 ± 3 kJ/mol

Reactant: COC(C)(CCCl)NCN
Product: CNCNC(C)(O)CCCl
Barrier: 343 ± 3 kJ/mol
Reaction energy: -26 ± 3 kJ/mol

Reactant: COC(C)(CCCl)NCN
Product: COC(CCCl)CNCN
Barrier: 482 ± 3 kJ/mol
Reaction energy: 19 ± 3 kJ/mol


Reactant: CC=C=C=C(S)/N=C/C
Product: CC=C=C=C([S-])/[NH+]=C/C
Barrier: 119 ± 3 kJ/mol
Reaction energy: 40 ± 3 kJ/mol

Reactant: CC=C=C=C(S)/N=C/C
Product: C[C@H]1C#CC(S)=N[C@@H]1C
Barrier: 138 ± 3 kJ/mol
Reaction energy: 52 ± 3 kJ/mol


Reactant: CC(=N)O/C=C\O
Product: C[C@]1(N)O[C@H]1C=O
Barrier: 110 ± 2 kJ/mol
Reaction energy: 36 ± 2 kJ/mol

Reactant: CC(=N)O/C=C\O
Product: CC#N.O=CCO
Barrier: 166 ± 2 kJ/mol
Reaction energy: 11 ± 2 kJ/mol

Reactant: CC(=N)O/C=C\O
Product: CC#N.O/C=C\O
Barrier: 247 ± 2 kJ/mol
Reaction energy: 41 ± 2 kJ/mol

Reactant: CC(=N)O/C=C\O
Product: C=C=N.O=CCO
Barrier: 298 ± 2 kJ/mol
Reaction energy: 128 ± 2 kJ/mol


Reactant: Br[C@H]1O[C@@H]2C[C@H]12.CC1=C(N=S)N(C)O1
Product: CN1O[C@](C)([C@@H]2[C@H]3O[C@H](Br)[C@H]32)/C1=N\S
Barrier: 151 ± 9 kJ/mol
Reaction energy: -139 ± 9 kJ/mol

Reactant: Br[C@H]1O[C@@H]2C[C@H]12.CC1=C(N=S)N(C)O1
Product: Br.C=C1ON(C)/C1=N/S[C@@H]1C[C@@H]1C=O
Barrier: 175 ± 10 kJ/mol
Reaction energy: -178 ± 9 kJ/mol


Reactant: C[C@H]1[C@H](CON)C[C@H]1F
Product: C/C=C\F.C=CCON
Barrier: 288 ± 9 kJ/mol
Reaction energy: 105 ± 3 kJ/mol

Reactant: C[C@H]1[C@H](CON)C[C@H]1F
Product: C/C=C/CON.C=CF
Barrier: 296 ± 9 kJ/mol
Reaction energy: 104 ± 3 kJ/mol


Reactant: COCC(=O)O.C[C-]1C2O[S+]12
Product: C=C1SOC1C(O)(O)COC
Barrier: 164 ± 3 kJ/mol
Reaction energy: 2 ± 3 kJ/mol


Reactant: O=C(Br)C1CCCC1
Product: Br.O=C=C1CCCC1
Barrier: 169 ± 2 kJ/mol
Reaction energy: 132 ± 2 kJ/mol

Reactant: O=C(Br)C1CCCC1
Product: C=CCC/C=C(\O)Br
Barrier: 307 ± 2 kJ/mol
Reaction energy: 153 ± 2 kJ/mol

Reactant: O=C(Br)C1CCCC1
Product: OC(Br)=C1CCCC1
Barrier: 330 ± 2 kJ/mol
Reaction energy: 74 ± 2 kJ/mol

Reactant: O=C(Br)C1CCCC1
Product: O=C=CCCCCBr
Barrier: 340 ± 2 kJ/mol
Reaction energy: 110 ± 2 kJ/mol

Reactant: O=C(Br)C1CCCC1
Product: O[C@@]1(Br)[C@H]2CC[C@@H]1C2
Barrier: 419 ± 2 kJ/mol
Reaction energy: 108 ± 2 kJ/mol